Lowest calculated barriers found (electronic energies, gas phase; reactants and products apart; machine-learned potential)

# S=C1ON2CN12.SCC1=CNC1

| product | barrier (eV) | reaction energy (eV) |
|---|---|---|
| S/C=C1/CN[C@@H]1S[C@@H]1ON2CN12 | 1.44 ± 0.04 | -0.41 ± 0.04 |

# O=C(F)SC1=C=CO1

| product | barrier (eV) | reaction energy (eV) |
|---|---|---|
| O=CC#CSC(=O)F | 0.12 ± 0.09 | -3.80 ± 0.09 |

# CC(S)C(=N)S.N[C@@]12C=C[C@@H]1S2

| product | barrier (eV) | reaction energy (eV) |
|---|---|---|
| C[C@@H](S)C(=S)N[C@H]1C[C@@H]2S[C@]12N | 0.66 ± 0.04 | -2.20 ± 0.04 |
| C[C@@H](S)C(=S)N[C@@H]1C[C@@H]2S[C@@]21N | 1.07 ± 0.04 | -2.20 ± 0.04 |
| C[C@@H](S)C(=S)N[C@H]1C[C@@]2(N)S[C@@H]12 | 1.07 ± 0.04 | -2.23 ± 0.04 |
| C/C(S)=C(/S)N[C@@H]1C[C@@]2(N)S[C@@H]12 | 1.11 ± 0.04 | -1.31 ± 0.04 |
| C[C@H](S)C(=N)N[C@@]12C=C[C@@H]1S2.S | 1.86 ± 0.04 | -0.21 ± 0.04 |
| C[C@](S)(C(=N)S)[C@@H]1C[C@@]2(N)S[C@@H]12 | 2.70 ± 0.04 | -1.78 ± 0.04 |